Calculated reaction energies (gas phase, no zero-point energy; ±2 kJ/mol)

{"reactant": "FC1=C(Br)OC(=S)C1", "reactions_kj_mol": [{"product": "O=C(Br)/C(F)=C\\C=S", "reaction_energy": -16}, {"product": "O=C(Br)C(F)C=C=S", "reaction_energy": 2}]}